Retro-[4+2] cycloaddition, calculated (electronic energies, gas phase; products apart; closed-shell steps only)

(barrier, reaction energy; kJ/mol)
CC1(O)CN=C=CN1O>>C=C(C)O.N#C/C=N\O  157 ± 3  -117 ± 3
NC1(F)OCOC=C1O>>C=O.N/C(F)=C(/O)C=O  175 ± 3  100 ± 3
CC1(F)SPOC(F)=C1CP>>C/C(F)=C(\CP)C(=O)F.P=S  104 ± 3  99 ± 3
CC1(O)C=C=CCN1>>C#C/C=C(\C)O.C=N  137 ± 2  38 ± 2
CC1=C(CO)OC=CC1>>C=CC=O.CC#CCO  282 ± 2  186 ± 2
O=C(F)C1=CCOCN1>>C=CC(=N)C(=O)F.C=O  182 ± 3  128 ± 3
ClCOC1=CCCPO1>>C=CC(=O)OCCl.C=P  227 ± 3  127 ± 3
C=C1NNC(N=O)=CS1>>C=C=N.N=C(C=S)N=O  186 ± 3  106 ± 9
C=C1C=NCC(C)O1>>C=C=CN=C.CC=O  303 ± 2  203 ± 2
CNOCC1=NCOCN1>>C=NC(=N)CONC.C=O  180 ± 3  138 ± 3
NC1(F)OCOC=C1O>>C=O.N/C(F)=C(\O)C=O  171 ± 3  88 ± 3
C#Cc1c(C)occc1=S>>C#CC#CC.O=CC=C=S  367 ± 3  250 ± 3